Computed reactions and barriers (gas phase, electronic energies; relative to the pair in contact; products in contact; ±0.02 eV)

reactant: C[C:1](=O)F.[O-][N+]([O-])=[CH2:2]
product: C[C:1]([O-])(F)[CH2:2][N+](=O)[O-]
bonds: formed C1-C2
reaction energy: -0.25 eV
barrier: 0.31 eV

reactant: C=[N+]([O-])[O-:3].C[C:1](=O)[F:2]
product: C=[N+]([O-])[O:3][C:1](C)=O.[F-:2]
bonds: broken C1-F2; formed C1-O3
reaction energy: +0.32 eV
barrier: 0.53 eV

reactant: O=C(F)[CH3:1].[O-][N+]([O-])=[CH2:2]
product: O=[N+]([O-])[CH3:2].[O-]C(F)=[CH2:1]
bonds: broken C1-H3; formed H3-C2
reaction energy: +0.10 eV
barrier: 0.69 eV

reactant: C=[N+]([O-])[O-:4].O=[C:2]([CH3:1])[F:3]
product: C=[N+]([O-])[O:4][CH3:1].[F-:3].[O+]#[C-:2]
bonds: broken C1-C2, C2-F3; formed C1-O4
reaction energy: +1.23 eV
barrier: 2.53 eV


reactant: C=[N+]([O-])[O-:2].N#C[CH2:1]C1=CC1
product: C=[N+]([O-])[OH:2].N#C[CH-:1]C1=CC1
bonds: broken C1-H3; formed H3-O2
reaction energy: +0.32 eV
barrier: 0.52 eV

reactant: C=[N+:3]([O-])[O-:4].N#CCC1=[CH:1][CH2:2]1
product: C=[N:3][O-].N#CCC([CH:1]=[O:4])=[CH2:2]
bonds: broken C1-C2, N3-O4; formed C1-O4
reaction energy: -2.59 eV
barrier: 1.56 eV